Calculated reactions, lowest barriers found (gas phase, no zero-point energy; relative to separate molecules; ±0.8 kcal/mol)

{
  "reactant": "C=C(CP)OC.C[C@H]1C[C@@H](O)O1",
  "reactions_kcal_mol": [
    {
      "product": "CO[C@@](C)(CP)O[C@@H]1C[C@H](C)O1",
      "reaction_energy": -19,
      "barrier": 38,
      "type": "addition"
    }
  ]
}
{
  "reactant": "C#CC1(C)CO1.CC(O)CF",
  "reactions_kcal_mol": [
    {
      "product": "C=C(O[C@H](C)CF)[C@@]1(C)CO1",
      "reaction_energy": -31,
      "barrier": 47,
      "type": "addition"
    },
    {
      "product": "C[C@H](CF)O/C=C/[C@]1(C)CO1",
      "reaction_energy": -30,
      "barrier": 51,
      "type": "addition"
    }
  ]
}